Loss of ketene, calculated reaction energy and barrier (gas phase, no zero-point energy; products apart, ions in contact; closed-shell steps only)

reaction energy, barrier in kcal/mol
C#CC(C)(CO)OC=C | C=C=C(C)CO.C=C=O | 2.9 ± 0.4 | 46.7 ± 0.4
COC/[NH+]=C/C(C)=O | C=C=O.C=[NH+]COC | 20.9 ± 0.6 | 63.0 ± 0.6
C=NCSC=C=O | C=C=O.C=NC=S | 15.8 ± 0.5 | 67.2 ± 0.5
C=NC(CCC)C(C)=O | C=C=O.CCC/C=N/C | 25.5 ± 0.6 | 69.6 ± 0.6
CC(=O)NCC(O)[Si](C)(C)C | C=C=O.C[Si](C)(C)C(O)CN | 42.4 ± 0.8 | 81.6 ± 0.8
C=NC(CCC)C(C)=O | C=C=O.C=NCCCC | 29.0 ± 0.6 | 89.7 ± 0.6
C=C(O)C(C)P(C)CO | C=C=O.CCP(C)CO | 19.1 ± 0.6 | 92.2 ± 0.7
C=C1CCC(Br)(C(=C)O)C1 | C=C1CCC(Br)C1.C=C=O | 17.2 ± 0.7 | 95.1 ± 0.7
CC(=O)C1(Cl)CCCN1C | C=C=O.CN1CCCC1Cl | 26.7 ± 0.7 | 103.9 ± 0.7